Computed reactions, easiest found (gas phase, no zero-point energy; relative to separate molecules; products apart, ions in contact; machine-learned potential)

product, barrier, reaction energy (kJ/mol)

**CS(=O)CBr.[CH2-][S+](C)C**
C/S([O-])=C/Br.C[S+](C)C	42 ± 3	+4 ± 3
C=S([O-])CBr.C[S+](C)C	72 ± 3	+30 ± 3

**C=CC(Cl)/C(S)=C(/C)CC**
C/C=C\Cl.CCC(C)=C=S	187 ± 3	+95 ± 3
C=C[C@H](Cl)C(=S)[C@H](C)CC	224 ± 3	-3 ± 3
C.C=C/C(Cl)=C(/S)C(=C)C	334 ± 9	+62 ± 3